Lowest calculated barriers found (gas phase, electronic energies; reactants and products apart; ±2 kJ/mol)

From S[C@@]12CC[C@@H](O1)[C@H]2Cl

| product | barrier (kJ/mol) | reaction energy (kJ/mol) | kind |
|---|---|---|---|
| O[C@@H]1CCC(=S)[C@@H]1Cl | 188 | -86 |  |
| S=C1CCC(CCl)O1 | 266 | -109 |  |
| CC[C@H]1OC(=S)[C@@H]1Cl | 299 | -34 |  |

* * *

From CCSNCC(C)Cl

| product | barrier (kJ/mol) | reaction energy (kJ/mol) | kind |
|---|---|---|---|
| CCSNC(C)CCl | 215 | 6 |  |
| C/C=C/NSCC.Cl | 234 | 75 | loss of hydrogen chloride |
| C=CCNSCC.Cl | 238 | 98 | loss of hydrogen chloride |
| CC(Cl)CN.CC=S | 245 | 56 |  |

* * *

From CN/C=C(/C)C#CO

| product | barrier (kJ/mol) | reaction energy (kJ/mol) | kind |
|---|---|---|---|
| C/N=C/C(C)=C=CO | 158 | -46 | [1,5] hydrogen shift |

* * *

From C[C@@H](F)[C@@]1(N)CCBOC1=O

| product | barrier (kJ/mol) | reaction energy (kJ/mol) | kind |
|---|---|---|---|
| CC(F)C12CC[BH-]([NH2+]1)OC2=O | 39 | -50 | ring closure (ring of 5) |
| BOC(=O)[C@](N)(C=C)[C@@H](C)F | 185 | 133 |  |
| CC(F)C(=N)CCBO.[C-]#[O+] | 260 | 85 | loss of carbon monoxide |
| CB1C[C@](N)([C@@H](C)F)C(=O)O1 | 271 | -56 |  |
| C[C@@H](F)[C@@]12CCBO[C@]1(O)N2 | 296 | 121 |  |
| C[C@@H](F)[C@@]1([NH3+])[CH-]CBOC1=O | 297 | 284 | [1,3] hydrogen shift |

* * *

From C=C(Cl)CN.C=C(S)CC=N

| product | barrier (kJ/mol) | reaction energy (kJ/mol) | kind |
|---|---|---|---|
| CC(Cl)(CN)CC(=S)CC=N | 105 | -121 | addition |
| N=C/C=C(/S)CCC(Cl)CN | 150 | -119 | addition |

* * *

From CC[C@@]12C[C@]1(F)N2

| product | barrier (kJ/mol) | reaction energy (kJ/mol) | kind |
|---|---|---|---|
| C=C(CC)C(=N)F | 66 | -260 |  |
| C=C(F)C(=N)CC | 113 | -225 |  |